[4+2] cycloaddition, calculated barrier and reaction energy (gas phase, electronic energies; relative to separate molecules; from a machine-learned potential)

barrier, reaction energy in kcal/mol
- C=CC(=C)C.O=CC(=O)O → CC1=CCOC(C(=O)O)C1: 19.9 ± 0.4, -28.9 ± 0.4
- C=CC(=C)C.O=Cc1ccco1 → CC1=CC[C@H]2C=CO[C@@]2(C=O)C1: 29.5 ± 0.5, -23.8 ± 0.5
- OB(O)c1ccco1.c1ccncc1 → OB(O)[C@]12OC=C[C@H]1[C@H]1C=C[C@@H]2C=N1: 39.2 ± 1.0, +15.5 ± 1.0
- C=CC=C.COCC=O → COCC1CC=CCO1: 25.7 ± 0.4, -25.7 ± 0.4
- COc1ccc(C=O)cc1.c1c[nH]cn1 → CO[C@@]12C=C[C@@](C=O)(C=C1)[C@H]1NC=N[C@H]12: 42.5 ± 1.1, +26.1 ± 1.1
- C#[N+][O-].CC(=O)c1ccco1 → CC1=C2OC=CC2[N+]([O-])=CO1: 42.1 ± 0.8, +3.7 ± 0.8
- C1=CCC=C1.CC(=O)OC=O → C[C@]1(OC=O)O[C@@H]2C=C[C@H]1C2: 24.9 ± 0.4, -4.6 ± 0.5
- C#N.O=Cc1ccncc1 → O=CC1=C[C@@H]2N=C[C@H]1C=N2: 37.1 ± 0.7, +12.4 ± 0.7
- C=CC(=C)OC.COC(=O)C=O → COC1=CCC(C=O)(OC)OC1: 37.4 ± 0.5, -10.9 ± 0.5
- C#N.Fc1ccc(-c2ccco2)cc1 → F[C@@]12C=C[C@@](c3ccco3)(C=C1)N=C2: 45.2 ± 1.0, +26.9 ± 1.0